Calculated reactions (gas phase, electronic energies; relative to separate molecules; from a machine-learned potential, ±0.5 kcal/mol)

product, barrier (kcal/mol)

COC(=O)NC(C)=O.O
COC(=O)NC(C)(O)O	42.3
COC(O)(O)NC(C)=O	45.1


COCC(N)=O.O
COCC(N)(O)O	40.4
COCC(=O)O.N	48.7
CNC(=O)CO.O	74.8
CO.NC(=O)CO	75.6